Computed reactions, easiest found (electronic energies, gas phase; products apart; closed-shell steps only; from a machine-learned potential, ±0.6 kcal/mol)

Reactions of COC1CCC(=O)N1

| product | barrier (kcal/mol) | reaction energy (kcal/mol) |
|---|---|---|
| CO.O=C1CCC=N1 | 59.0 | 26.6 |
| CO.O=C1CC=CN1 | 67.5 | 21.2 |
| COC1CC=C(O)N1 | 79.8 | 27.8 |
| COC(=N)CCC=O | 84.0 | 19.6 |
| CO/C=C\CC(N)=O | 84.1 | 15.3 |
| COC(N)CC=C=O | 85.0 | 35.7 |
| CCC(N=C=O)OC | 103.7 | 12.2 |
| CCC(=O)/N=C\OC | 111.5 | 18.7 |